Calculated reaction energies (gas phase, electronic energies; relative to separate molecules; from a machine-learned potential, ±0.8 kcal/mol)

reactant: CC(N)(P)CS.CC1=NCC1S
product: C[C@]1(N[C@@](C)(P)CS)NC[C@@H]1S
reaction energy: -12 kcal/mol

reactant: CC(N)(P)CS.CC1=NCC1S
product: CC1=NCC(S)[PH2]1C(C)(N)CS
reaction energy: 7 kcal/mol